Hydrogen transfer between molecules: 4 computed examples (gas phase, electronic energies; relative to separate molecules; products in contact)

reaction energy, barrier in kcal/mol
C=NCC#CS.N=C1COCO1 | C=NCC#C[S-].[NH2+]=C1COCO1 | -4 ± 1 | -3 ± 1
C/N=C/NN.S=C1SNC1Cl | C/N=C/[NH+]=N.[S-][C@@H]1SN[C@@H]1Cl | 37 ± 2 | 39 ± 2
N=CC(O)N=S.O=C1CCSN1 | N=CC(O)N[S-].O=C1CC[S+]=N1 | -2 ± 2 | 10 ± 2
CC1=C(N=S)N(C)O1.CNSCC=O | CC1=C(N=[SH+])N(C)O1.CNS/C=C\[O-] | 17 ± 2 | 30 ± 2